Lowest calculated barriers found (gas phase, electronic energies; products apart; closed-shell steps only)

{"reactant": "C=C(C)C(O)(CC)N(N)CC", "reactions_kcal_mol": [{"product": "C=C(C)C(=O)CC.CCNN", "barrier": 68.7, "reaction_energy": 7.1, "error": 0.8}, {"product": "C=C(C)C(=O)N(N)CC.CC", "barrier": 82.1, "reaction_energy": -4.8, "error": 0.8, "type": "loss of ethane"}]}

{"reactant": "CC[Si@@]1([C@H](O)ON)N[C@@H]1O", "reactions_kcal_mol": [{"product": "CC[Si@@](N)(C=O)[C@H](O)ON", "barrier": 31.7, "reaction_energy": -28.7, "error": 0.7}]}

{"reactant": "C=COC1=C(O)CC1", "reactions_kcal_mol": [{"product": "C=COC(=C)C(=C)O", "barrier": 34.9, "reaction_energy": -9.9, "error": 0.3, "type": "ring opening"}, {"product": "OC12CC=[O+][C-]1CC2", "barrier": 58.2, "reaction_energy": 35.4, "error": 2.0, "type": "ring closure (ring of 5)"}, {"product": "C=COC1CCC1=O", "barrier": 63.3, "reaction_energy": -11.6, "error": 0.3}, {"product": "C=COC(=C=O)CC", "barrier": 79.8, "reaction_energy": -3.0, "error": 0.4}]}

{"reactant": "COC[C@@H]1C(=O)NC(=O)[C@@H]1C(N)=O", "reactions_kcal_mol": [{"product": "COC[C@@H]1C(O)=NC(=O)[C@@H]1C(N)=O", "barrier": 58.9, "reaction_energy": 15.7, "error": 0.9, "type": "[1,3] hydrogen shift"}, {"product": "COCC1CC(=O)NC1=O.N=C=O", "barrier": 91.2, "reaction_energy": 18.3, "error": 0.9, "type": "loss of isocyanic acid"}, {"product": "COCC(CC(N)=O)C(=O)N=C=O", "barrier": 110.3, "reaction_energy": 21.3, "error": 0.9}]}